Calculated reaction energies (gas phase, no zero-point energy; products apart; from a machine-learned potential, ±2 kJ/mol)

Start: CC1(CC(N)=O)CC1
* CC1(CC(=N)O)CC1, reaction energy 45 kJ/mol
* CC1(C=C=O)CC1.N, reaction energy 160 kJ/mol
* CC1(C)CC1.N=C=O, reaction energy 67 kJ/mol